Isomers by computed energy, kcal/mol (electronic energies, gas phase; best shapes found; machine-learned potential, ±0.6 kcal/mol)

| isomer | energy |
|---|---|
| C/C=N\C=C(/C)N=N | 0.0 |
| C=C/N=C\C(C)=N\N | 0.2 |
| C/C=N/C=C(/C)N=N | 0.2 |
| C=C/N=C\C(C)=N/N | 0.9 |
| C[C@@H]1N=C[C@]1(C)N=N | 9.9 |

| isomer | energy |
|---|---|
| COC(=O)CC(N)=S | 0.0 |
| COC(=O)/C=C(\N)S | 8.1 |
| CO/C(O)=C/C(N)=S | 10.2 |
| COC(=O)/C=C(/N)S | 10.2 |
| COC(=O)CC(=N)S | 12.7 |
| COC1(O)CC(=S)N1 | 30.8 |
| COC1(O)CC(=N)S1 | 31.3 |

| isomer | energy |
|---|---|
| C=Cc1cccc[s+]1 | 0.0 |
| C=C/C=C1/C=CC=[S+]1 | 8.5 |
| C=C=CC1C=CC=[S+]1 | 40.5 |

| isomer | energy |
|---|---|
| CCOCC1CCOC1=O | 0.0 |
| C=CC(COCC)C(=O)O | 9.7 |
| CCOCC1=CCOC1O | 26.2 |